Lowest calculated barriers found (electronic energies, gas phase; relative to separate molecules; from a machine-learned potential, ±0.8 kcal/mol)

reaction, reaction energy, barrier (kcal/mol)
N=C=C1OC1=O.O=c1ocns1>>N#C[C@]1([C@H]2NSC(=O)O2)OC1=O  -40.4  14.3
N=C=C1OC1=O.O=c1ocns1>>N=C=C1C(=O)OC2OC(=O)SN12  -53.8  33.0